Computed activation energies (gas phase, electronic energies; closed-shell steps only; machine-learned potential)

Reactions of C=CC(Cl)CCC

| product | barrier (kJ/mol) | kind |
|---|---|---|
| C=C/C=C/CC.Cl | 218 ± 2 | loss of hydrogen chloride |
| C/C=C/Cl.C=CC | 254 ± 2 | loss of propene |
| C=C=CCCC.Cl | 274 ± 9 | loss of hydrogen chloride |
| C=CCC(Cl)CC | 282 ± 2 |  |
| C[C@@H]1CC[C@@H](Cl)C1 | 427 ± 2 |  |

---

Reactions of COC(Cl)CCS(C)(=O)=O

| product | barrier (kJ/mol) | kind |
|---|---|---|
| CO/C=C\CS(C)(=O)=O.Cl | 170 ± 3 | loss of hydrogen chloride |
| C=S(=O)(O)CCC(Cl)OC | 269 ± 3 | [1,3] hydrogen shift |
| COC(Cl)CC=S(C)(=O)O | 278 ± 3 | [1,3] hydrogen shift |
| CCl.CS(=O)(=O)CCC=O | 328 ± 3 | loss of chloromethane |
| COS1(C)(=O)CCC(Cl)O1 | 389 ± 3 |  |
| C=C(Cl)OC.C=S(C)(=O)O | 413 ± 3 |  |
| C=S(C)(=O)OCC(Cl)OC | 454 ± 3 | [1,3] shift of a group |

---

Reactions of C#CCCC(Cl)OC(C)=O

| product | barrier (kJ/mol) | kind |
|---|---|---|
| C#CC/C=C\Cl.CC(=O)O | 239 ± 3 | loss of acetic acid |
| C[C@@]1(O)C=C=CC[C@@H](Cl)O1 | 258 ± 3 |  |
| C#CCCC(O)Cl.C=C=O | 316 ± 3 | loss of ketene |
| C#CCCC(Cl)OC(=C)O | 319 ± 3 | [1,3] hydrogen shift |

---

Reactions of N#Cc1ccc(CCC(F)Cl)cc1

| product | barrier (kJ/mol) | kind |
|---|---|---|
| Cl.N#Cc1ccc(C/C=C/F)cc1 | 257 ± 4 | loss of hydrogen chloride |

---

Reactions of CC(C)CCC(Cl)C1CC1

| product | barrier (kJ/mol) | kind |
|---|---|---|
| CC(C)C/C=C/C1CC1.Cl | 213 ± 3 | loss of hydrogen chloride |
| CC(C)CCC=C1CC1.Cl | 265 ± 3 | loss of hydrogen chloride |

---

Reactions of CCC(Cl)C(C)=O

| product | barrier (kJ/mol) | kind |
|---|---|---|
| C/C=C/C(C)=O.Cl | 247 ± 2 | loss of hydrogen chloride |
| C/C=C\C(C)=O.Cl | 253 ± 2 | loss of hydrogen chloride |
| C/C(O)=C\Cl.C=C | 262 ± 2 | loss of ethylene |
| CC/C(Cl)=C(/C)O | 286 ± 2 | [1,3] hydrogen shift |
| C=C(O)C(Cl)CC | 294 ± 2 | [1,3] hydrogen shift |
| CC(=O)C(C)CCl | 309 ± 2 |  |
| CCC(C)C(=O)Cl | 318 ± 2 |  |
| C[C@@]1(O)CC[C@@H]1Cl | 384 ± 2 |  |
| C=C=O.CCCCl | 384 ± 2 | loss of ketene |
| C=C.CC(=O)CCl | 431 ± 2 | loss of ethylene |

---

Reactions of CC(=O)C(Cl)CCCN

| product | barrier (kJ/mol) | kind |
|---|---|---|
| CC(=O)NCCCCCl | 268 ± 3 |  |
| C/C(O)=C(\Cl)CCCN | 291 ± 3 | [1,3] hydrogen shift |
| C=C(O)C(Cl)CCCN | 300 ± 3 | [1,3] hydrogen shift |
| C[C]O.NCC/C=C\Cl | 371 ± 3 |  |
| C[C@@H]1ONCCC[C@H]1Cl | 393 ± 9 |  |
| C=N.CCC(Cl)C(C)=O | 446 ± 3 |  |

---

Reactions of CS(=O)(=O)CC[C@@H](Cl)[C@@H]1CO1

| product | barrier (kJ/mol) | kind |
|---|---|---|
| CS(=O)(=O)CCC(Cl)CC=O | 252 ± 9 |  |
| CC(=O)C(Cl)CCS(C)(=O)=O | 275 ± 9 |  |
| C=C(Cl)C1CO1.C=S(C)(=O)O | 367 ± 4 |  |

---

Reactions of CCC(Cl)Oc1ccccc1

| product | barrier (kJ/mol) | kind |
|---|---|---|
| C/C=C/Cl.O=C1C=CC=CC1 | 259 ± 3 |  |
| C/C=C\Cl.O=C1C=CC=CC1 | 261 ± 3 |  |
| CC(Cl)C=O.c1ccccc1 | 415 ± 3 |  |
| C[C@H]1[C@@H]2C=CCC=C2O[C@@H]1Cl | 447 ± 3 |  |

---

Reactions of C#CCC(Cl)CCCC

| product | barrier (kJ/mol) | kind |
|---|---|---|
| C#C/C=C/CCCC.Cl | 236 ± 3 | loss of hydrogen chloride |
| C=C=C.CCC/C=C/Cl | 262 ± 3 |  |
| C#CC(CCl)CCCC | 324 ± 3 |  |

---

Reactions of CCC(Cl)C1CCC1

| product | barrier (kJ/mol) | kind |
|---|---|---|
| C/C=C/C1CCC1.Cl | 225 ± 2 | loss of hydrogen chloride |
| CCC=C1CCC1.Cl | 234 ± 2 | loss of hydrogen chloride |
| C=C.C=CC(Cl)CC | 285 ± 9 | retro-[2+2] cycloaddition |

---

Reactions of C=CCC(Cl)CCCN

| product | barrier (kJ/mol) | kind |
|---|---|---|
| C=C/C=C/CCCN.Cl | 222 ± 3 | loss of hydrogen chloride |
| C=CC.NCC/C=C/Cl | 259 ± 3 | loss of propene |
| C=CC.NCC/C=C\Cl | 269 ± 3 | loss of propene |
| C=CCC(Cl)CC=C.N | 303 ± 3 | loss of ammonia |
| C[C@@H]1C[C@H](Cl)[C@@H]1CCN | 424 ± 3 |  |
| C=CCC(Cl)CC.C=N | 441 ± 3 |  |